Lowest calculated barriers found (electronic energies, gas phase; products apart; from a machine-learned potential, ±0.6 kcal/mol)

**C/N=C1/CC(=O)OC1(F)S**
- C/N=C1/CC(=O)OC1=S.F: energy change 5.8 kcal/mol   activation energy 44.2 kcal/mol  (loss of hydrogen fluoride)
- C/N=C(/CC(=O)O)C(F)=S: energy change 2.4 kcal/mol   activation energy 45.6 kcal/mol
- C/N=C/CC(=O)OC(F)=S: energy change 12.8 kcal/mol   activation energy 79.8 kcal/mol

* * *

**N#CC/C(O)=[O+]/CS**
- N#CCC(=O)OC[SH2+]: energy change 7.2 kcal/mol   activation energy 10.5 kcal/mol  ([1,5] hydrogen shift)
- [NH+]#CCC(=O)OCS: energy change -2.9 kcal/mol   activation energy 22.5 kcal/mol  ([1,5] hydrogen shift)

* * *

**C=C=C/C(=C/O)C(C)=O**
- C=C=C/C(C=O)=C(\C)O: energy change 0.2 kcal/mol   activation energy 3.6 kcal/mol  ([1,5] hydrogen shift)
- C.C=C=CC(=C=O)C=O: energy change 23.5 kcal/mol   activation energy 64.2 kcal/mol  (loss of methane)
- CC(=O)C1(C=O)C=C1C: energy change 15.2 kcal/mol   activation energy 66.6 kcal/mol

* * *

**C/C(F)=C/CN(N)C=O**
- C=CC(C)(F)O/C=N/N: energy change 17.6 kcal/mol   activation energy 50.7 kcal/mol  ([3,3] sigmatropic shift)
- C=CC(C)F.N=NC=O: energy change 36.4 kcal/mol   activation energy 66.0 kcal/mol
- C/C(F)=C/C=N\C=O.N: energy change -1.2 kcal/mol   activation energy 66.4 kcal/mol  (loss of ammonia)
- C/C=C(/C)F.NN=C=O: energy change 18.4 kcal/mol   activation energy 70.3 kcal/mol
- C/C(F)=C/C=N/C=O.N: energy change 1.4 kcal/mol   activation energy 72.0 kcal/mol  (loss of ammonia)
- C=C=CCN(N)C=O.F: energy change 28.9 kcal/mol   activation energy 76.9 kcal/mol  (loss of hydrogen fluoride)
- C/C(F)=[C-]/C[NH+](N)C=O: energy change 84.5 kcal/mol   activation energy 85.4 kcal/mol  ([1,3] hydrogen shift)